Calculated reactions, lowest barriers found (gas phase, no zero-point energy; reactants and products apart; closed-shell steps only)

NCC1=C=NC(N)=C1
1. N#C/C(=C\[C]N)CN; barrier 0.47 ± 0.09 eV   ΔE -0.94 ± 0.09 eV  (ring opening)
2. NC1=CC2(C=N1)CN2; barrier 0.66 ± 0.09 eV   ΔE -1.78 ± 0.09 eV
3. N=C1C=C(CN)[C]N1; barrier 1.48 ± 0.09 eV   ΔE -1.05 ± 0.09 eV  ([1,6] hydrogen shift)

---

C=C1C[C@@H](F)C[C@@H](CC)C1
1. C=C(C)CC(F)C/C=C/C; barrier 2.70 ± 0.03 eV   ΔE +0.91 ± 0.03 eV
2. C=C1CC=CC(CC)C1.F; barrier 2.71 ± 0.03 eV   ΔE +0.68 ± 0.03 eV  (loss of hydrogen fluoride)
3. C=C(C)CC(F)/C=C/CC; barrier 3.02 ± 0.03 eV   ΔE +0.96 ± 0.03 eV

---

C[C@@]1(F)O[C@@H]1O.N=C1OC1(O)P
1. C[C@](O)(F)[C@@H](O)OC(=N)C(=O)P; barrier 0.36 ± 0.04 eV   ΔE -2.85 ± 0.04 eV

---

CC(CO)(CN=O)N=C=O
1. C=NOC(=O)/N=C(\C)CO; barrier 1.54 ± 0.03 eV   ΔE -0.28 ± 0.03 eV  ([3,3] sigmatropic shift)
2. C/C(=C/O)N=C=O.C=NO; barrier 2.04 ± 0.03 eV   ΔE +0.18 ± 0.03 eV
3. CC1(CN=O)COC(O)=N1; barrier 2.29 ± 0.03 eV   ΔE -0.02 ± 0.03 eV
4. CC(/C=N/O)(CO)N=C=O; barrier 2.65 ± 0.03 eV   ΔE -0.66 ± 0.03 eV  ([1,3] hydrogen shift)
5. C/C(=C\N=O)CO.N=C=O; barrier 2.65 ± 0.03 eV   ΔE +0.63 ± 0.03 eV  (loss of isocyanic acid)
6. CC1(CN=O)COC(=O)N1; barrier 2.89 ± 0.03 eV   ΔE -0.66 ± 0.03 eV
7. C/C(CN=O)=N\C=O.C=O; barrier 3.13 ± 0.03 eV   ΔE +1.60 ± 0.03 eV  (loss of formaldehyde)
8. C=O.CC(CN=O)N=C=O; barrier 4.58 ± 0.03 eV   ΔE +0.96 ± 0.03 eV  (loss of formaldehyde)

---

CC1=C(N=S)N1.S=C1NOCO1
1. C[C@@]12NC1=NSS[C@@]21NOCO1; barrier 0.07 ± 0.09 eV   ΔE -2.67 ± 0.10 eV  ([4+2] cycloaddition)
2. CC1(N2OCOC2=S)N/C1=N/S; barrier 0.09 ± 0.09 eV   ΔE -2.65 ± 0.09 eV  (addition)

---

O=C(NO)OCF
1. O/N=C(/O)OCF; barrier 2.24 ± 0.02 eV   ΔE +0.67 ± 0.02 eV  ([1,3] hydrogen shift)
2. O=C=NO.OCF; barrier 2.41 ± 0.02 eV   ΔE +1.44 ± 0.02 eV
3. F.O=C1NOCO1; barrier 2.46 ± 0.02 eV   ΔE +0.28 ± 0.02 eV  (loss of hydrogen fluoride)
4. ON[C@@]1(O)O[C@H]1F; barrier 3.67 ± 0.02 eV   ΔE +1.44 ± 0.02 eV
5. O=CF.O[C]NO; barrier 3.88 ± 0.02 eV   ΔE +1.92 ± 0.02 eV

---

CC1=C[C@@H](N)[C@@H](C)CN1
1. C[C@H]1CN[C@]2(C)C[C@H]1N2; barrier 2.87 ± 0.03 eV   ΔE +0.72 ± 0.03 eV
2. C=C1[CH-][C@@H](N)[C@@H](C)C[NH2+]1; barrier 3.46 ± 0.03 eV   ΔE +2.59 ± 0.03 eV  ([1,3] hydrogen shift)
3. CC1=CC([NH3+])[C-](C)CN1; barrier 3.56 ± 0.03 eV   ΔE +3.42 ± 0.03 eV  ([1,3] hydrogen shift)
4. C=C(C)C(N)CC(C)=N; barrier 3.60 ± 0.03 eV   ΔE +0.59 ± 0.03 eV

---

C[C@@H]1C[C@H](Cl)N(C)C1=O
1. CC1C=CN(C)C1=O.Cl; barrier 1.48 ± 0.03 eV   ΔE +0.91 ± 0.03 eV  (loss of hydrogen chloride)
2. C[C@H]1C(=O)N(C)C[C@H]1Cl; barrier 3.04 ± 0.03 eV   ΔE +0.19 ± 0.03 eV
3. COC1=N[C@@H](Cl)C[C@H]1C; barrier 3.46 ± 0.03 eV   ΔE +0.91 ± 0.03 eV  ([1,3] shift of a group)
4. CC1=C(O)N(C)C(Cl)C1; barrier 3.53 ± 0.03 eV   ΔE +1.19 ± 0.03 eV  ([1,3] hydrogen shift)
5. CNC(Cl)CC(C)=C=O; barrier 3.59 ± 0.03 eV   ΔE +1.74 ± 0.03 eV
6. CC1CC=NC1=O.CCl; barrier 3.93 ± 0.03 eV   ΔE +1.30 ± 0.03 eV  (loss of chloromethane)
7. C/N=C(\Cl)CC(C)C=O; barrier 4.05 ± 0.03 eV   ΔE +1.28 ± 0.03 eV